Computed activation energies (gas phase, no zero-point energy; closed-shell steps only; machine-learned potential)

reactant: C=C(N)C(C=[S:2])=[CH2:1]
product: C=C(N)C1=C[S:2][CH2:1]1
bonds: formed C1–S2
barrier: 30 ± 1 kcal/mol

reactant: NC(C(C=S)=[CH2:2])=[CH2:1]
product: NC1=C(C=S)[CH2:2][CH2:1]1
bonds: formed C1–C2
barrier: 31 ± 1 kcal/mol

reactant: C(C(C(=[CH2:1])[NH2:2])=[CH2:3])=[S:4]
product: C1=C([CH3:3])C(=[NH:2])[CH2:1][S:4]1
bonds: broken N2–H5; formed C1–S4, C3–H5
barrier: 70 ± 2 kcal/mol

* * *

reactant: CN(CNN)[CH:1](C=[NH:3])[F:2]
product: CN(CNN)[CH:1]1C=[N:3]1.[FH:2]
bonds: broken C1–F2, N3–H4; formed C1–N3, F2–H4
barrier: 33 ± 1 kcal/mol

reactant: CN(C[NH:1]N)C(F)[CH:2]=[NH:3]
product: CN1C[N:1](N)[C@@H:2]([NH2:3])[C@H]1F
bonds: broken N1–H4; formed N1–C2, N3–H4
barrier: 48 ± 1 kcal/mol

reactant: C[N:1]([CH2:2]NN)[CH:3](F)C=[NH:4]
product: C/[N:1]=[CH:2]/NN.F/[CH:3]=C/[NH2:4]
bonds: broken N1–C3, C2–H5; formed N4–H5
barrier: 57 ± 1 kcal/mol

reactant: CN(C(F)C=N)[CH2:1][NH:2][NH2:3]
product: CN(C(F)C=N)[CH:1]=[NH:2].[NH3:3]
bonds: broken C1–H4, N2–N3; formed N3–H4
barrier: 72 ± 1 kcal/mol

reactant: CN(CNN)[CH:1](F)[CH:2]=N
product: CN(CNN)[CH2:1]F.[NH+]#[C-:2]
bonds: broken C1–C2, C2–H3; formed C1–H3
barrier: 85 ± 1 kcal/mol

* * *

reactant: CCC1C(=[C:3]=S)[NH:2][O:1]1
product: CCC1C(=[NH:2])[C:3](=S)[O:1]1
bonds: broken O1–N2; formed O1–C3
barrier: 23 ± 2 kcal/mol

reactant: CC[CH:1]1[O:2][NH:3][C:4]1=C=S
product: CC[CH:1]=[O:2].S=C=[C:4]=[NH:3]
bonds: broken C1–C4, O2–N3
barrier: 24 ± 2 kcal/mol

reactant: CC[CH:1]1C(=C=[S:3])N[O:2]1
product: CC/[CH:1]=C1\[C][S:3][O:2]N1
bonds: broken C1–O2; formed O2–S3
barrier: 39 ± 2 kcal/mol

* * *

reactant: FC(C(Cl)=[CH2:1])=[S:2]
product: FC1=C(Cl)[CH2:1][S:2]1
bonds: formed C1–S2
barrier: 35 ± 1 kcal/mol

reactant: S=[C:2](C(Cl)=[CH2:1])[F:3]
product: S=[C:2]=C(Cl)[CH2:1][F:3]
bonds: broken C2–F3; formed C1–F3
barrier: 65 ± 1 kcal/mol

reactant: S=[C:2](C(Cl)=[CH2:1])[F:3]
product: S=[C:2]1C(Cl)=[CH:1]1.[FH:3]
bonds: broken C1–H4, C2–F3; formed C1–C2, F3–H4
barrier: 66 ± 1 kcal/mol

reactant: FC(=S)[C:2](=[CH2:1])[Cl:3]
product: FC(=S)[C:2]#[CH:1].[ClH:3]
bonds: broken C1–H4, C2–Cl3; formed Cl3–H4
barrier: 80 ± 1 kcal/mol

reactant: C=[C:1]([Cl:2])[C:3](=S)[F:4]
product: C=[C:1]([C:3](=S)[Cl:2])[F:4]
bonds: broken C1–Cl2, C3–F4; formed C1–F4, Cl2–C3
barrier: 84 ± 1 kcal/mol

* * *

reactant: CCC(/C(SC)=C(/Cl)[OH:2])=[O:1]
product: CC/C(=C(\SC)C(Cl)=[O:2])[OH:1]
bonds: broken O2–H3; formed O1–H3
barrier: 1 ± 1 kcal/mol

reactant: CCC(=O)/C(SC)=[C:1](\[OH:2])[Cl:3]
product: CCC(=O)C(SC)=[C:1]=[O:2].[ClH:3]
bonds: broken C1–Cl3, O2–H4; formed Cl3–H4
barrier: 58 ± 1 kcal/mol

reactant: CCC(=O)/[C:1](SC)=C(/Cl)[OH:2]
product: CCC(=O)[CH:1](SC)C(Cl)=[O:2]
bonds: broken O2–H3; formed C1–H3
barrier: 63 ± 1 kcal/mol

reactant: CCC(=[O:1])/[C:2](=C(\O)Cl)[S:3][CH3:4]
product: CCC([OH:1])=[C:2]=C(O)Cl.[S:3]=[CH2:4]
bonds: broken C2–S3, C4–H5; formed O1–H5
barrier: 73 ± 1 kcal/mol

* * *

reactant: CC(Cl)(CF)[O:1][C:2](=O)[OH:3]
product: CC(Cl)(CF)[OH:1].O=[C:2]=[O:3]
bonds: broken O1–C2, O3–H4; formed O1–H4
barrier: 41 ± 1 kcal/mol

reactant: OC([O:3][C:2](Cl)(CF)[CH3:1])=[O:4]
product: FC[C:2](Cl)=[CH2:1].OC(=[O:3])[OH:4]
bonds: broken C1–H5, C2–O3; formed O4–H5
barrier: 49 ± 1 kcal/mol

reactant: C[C:1](Cl)([CH2:2]F)[O:3]C(O)=[O:4]
product: C/[C:1](Cl)=[CH:2]/F.OC(=[O:3])[OH:4]
bonds: broken C1–O3, C2–H5; formed O4–H5
barrier: 52 ± 1 kcal/mol

reactant: C[C:1](CF)([Cl:2])[O:3][C:4](=O)O
product: C[C:1](CF)=[O:3].O=[C:4](O)[Cl:2]
bonds: broken C1–Cl2, O3–C4; formed Cl2–C4
barrier: 53 ± 1 kcal/mol

reactant: O=C(O)O[C:2](CF)([CH3:1])[Cl:3]
product: O=C(O)O[C:2](CF)=[CH2:1].[ClH:3]
bonds: broken C1–H4, C2–Cl3; formed Cl3–H4
barrier: 53 ± 1 kcal/mol

reactant: C[C:1](OC(=O)O)([Cl:2])[CH2:3]F
product: C/[C:1](OC(=O)O)=[CH:3]/F.[ClH:2]
bonds: broken C1–Cl2, C3–H4; formed Cl2–H4
barrier: 58 ± 1 kcal/mol

* * *

reactant: C[C:1](=C=[CH:2]F)[CH2:3][NH2:4]
product: C[C:1]#C[CH2:2]F.[CH2:3]=[NH:4]
bonds: broken C1–C3, N4–H5; formed C2–H5
barrier: 51 ± 1 kcal/mol

reactant: NCC(=C=[CH:2][F:3])[CH3:1]
product: NCC(C#[CH:2])=[CH2:1].[FH:3]
bonds: broken C1–H4, C2–F3; formed F3–H4
barrier: 68 ± 1 kcal/mol

reactant: CC(C[NH2:3])=[C:1]=[CH:2]F
product: CC1=[CH:1][CH:2](F)[NH:3]C1
bonds: broken N3–H4; formed C1–H4, C2–N3
barrier: 70 ± 1 kcal/mol

* * *

reactant: C=C1SB[C:2](N)([OH:3])[O:1]1
product: C=C(SB[C:2](N)=[O:3])[OH:1]
bonds: broken O1–C2, O3–H4; formed O1–H4
barrier: 18 ± 1 kcal/mol

reactant: N[C:3]1([OH:4])BSC(=[CH2:1])[O:2]1
product: N[C:3](BSC([CH3:1])=[O:2])=[O:4]
bonds: broken O2–C3, O4–H5; formed C1–H5
barrier: 20 ± 1 kcal/mol

reactant: C=C1SB[C:2](O)([NH2:3])[O:1]1
product: C=C(SB[C:2](O)=[NH:3])[OH:1]
bonds: broken O1–C2, N3–H4; formed O1–H4
barrier: 23 ± 1 kcal/mol

reactant: C=C1O[C:1]([NH2:2])([OH:3])[BH:4]S1
product: C=C1O[C:1](=[O:3])[BH-:4]([NH3+:2])S1
bonds: broken C1–N2, O3–H5; formed N2–B4, N2–H5
barrier: 38 ± 1 kcal/mol

* * *

reactant: F[C@H]1C[C@@:2]2(CCC[O:3]2)[CH2:1]1
product: FC1C[C:2](CCC[OH:3])=[CH:1]1
bonds: broken C1–H4, C2–O3; formed O3–H4
barrier: 68 ± 1 kcal/mol

reactant: F[C@@H:1]1[CH2:2][C@:3]2(CCCO2)[CH2:4]1
product: C1CO[C:3](=[CH2:2])C1.F[CH:1]=[CH2:4]
bonds: broken C1–C2, C3–C4
barrier: 71 ± 2 kcal/mol

reactant: F[C@@H]1C[C@@:1]2(OCC[CH2:2]2)[CH2:3]1
product: FC(C[C:1]1=[CH:2]CCO1)[CH3:3]
bonds: broken C1–C3, C2–H4; formed C3–H4
barrier: 76 ± 2 kcal/mol

reactant: F[C@@H]1C[C@]2(C[CH2:1][CH2:2][O:3]2)C1
product: F[C@@H]1C[C@@](C[CH:1]=[CH2:2])([OH:3])C1
bonds: broken C1–H4, C2–O3; formed O3–H4
barrier: 86 ± 1 kcal/mol

* * *

reactant: C[C:1]1(NO)C(F)=C(S)[CH2:2]1
product: C/[C:1](NO)=C(\F)C(S)=[CH2:2]
bonds: broken C1–C2
barrier: 35 ± 1 kcal/mol

reactant: CC1([NH:1]O)CC([SH:2])=C1F
product: CC1([NH2+:1]O)CC([S-:2])=C1F
bonds: broken S2–H3; formed N1–H3
barrier: 49 ± 1 kcal/mol

reactant: C[C:1]1([NH:2]O)CC(S)=[C:3]1F
product: C/[C:1](C/C(S)=[CH:3]/F)=[N:2]\O
bonds: broken C1–C3, N2–H4; formed C3–H4
barrier: 51 ± 1 kcal/mol

reactant: CC1([NH:1]O)CC(S)=[C:2]1F
product: C[C@]1([N-:1]O)CC(=[SH+])[C@@H:2]1F
bonds: broken N1–H3; formed C2–H3
barrier: 66 ± 2 kcal/mol

reactant: CC1(N[OH:1])C[C:2](S)=[C:3]1F
product: C[C@]12C[C@H:2](S)[C@@:3]1(F)[O:1]N2
bonds: broken O1–H4; formed O1–C3, C2–H4
barrier: 69 ± 1 kcal/mol

* * *

reactant: CC1=C=[CH:1][NH:2]C(=[O:3])/C1=N\[OH:4]
product: C/C(C#[CH:1])=C(\N=[O:4])C(=[NH:2])[OH:3]
bonds: broken C1–N2, O4–H5; formed O3–H5
barrier: 37 ± 1 kcal/mol

reactant: CC1=C=C[NH:1]C(=[O:2])/C1=N\O
product: CC1=C=C[N:1]=C([OH:2])/C1=N\O
bonds: broken N1–H3; formed O2–H3
barrier: 48 ± 2 kcal/mol

reactant: CC1=C=CN[C:1](=O)/[C:2]1=[N:3]\[OH:4]
product: CC(=C=CN[C:1](=O)[OH:4])[C:2]#[N:3]
bonds: broken C1–C2, N3–O4; formed C1–O4
barrier: 64 ± 1 kcal/mol

reactant: CC1=[C:1]=[CH:2]NC(=O)/[C:3]1=N\[OH:4]
product: CC1=[C:1]2[CH2:2]NC(=O)[C:3]12N=[O:4]
bonds: broken O4–H5; formed C1–C3, C2–H5
barrier: 66 ± 1 kcal/mol

reactant: CC1=[C:1]=C[NH:2]C(=O)/C1=N\O
product: CC1=[CH:1]C=[N:2]C(=O)/C1=N\O
bonds: broken N2–H3; formed C1–H3
barrier: 85 ± 1 kcal/mol

reactant: CC1=[C:1]=CNC(=O)/C1=N\[OH:2]
product: Cc1c(N=[O:2])c(=O)[nH]c[cH:1]1
bonds: broken O2–H3; formed C1–H3
barrier: 86 ± 1 kcal/mol

* * *

reactant: C1N[SiH2:3][O:4][CH:2]1[F:1]
product: C(N[SiH2:3][F:1])[CH:2]=[O:4]
bonds: broken F1–C2, Si3–O4; formed F1–Si3
barrier: 37 ± 1 kcal/mol

reactant: N1[SiH2]O[CH:2]([F:1])[CH2:3]1
product: N1[SiH2]O[CH:2]=[CH:3]1.[FH:1]
bonds: broken F1–C2, C3–H4; formed F1–H4
barrier: 58 ± 1 kcal/mol

reactant: F[CH:1]1CN[SiH2:2][O:3]1
product: F[C:1](CN[SiH3:2])=[O:3]
bonds: broken C1–H4, Si2–O3; formed Si2–H4
barrier: 81 ± 1 kcal/mol

reactant: FC1C[NH:1][SiH2:2][O:3]1
product: FC(C[N:1]=[SiH2:2])[OH:3]
bonds: broken N1–H4, Si2–O3; formed O3–H4
barrier: 83 ± 1 kcal/mol

reactant: F[CH:1]1[CH2:2]N[SiH2][O:3]1
product: F/[CH:1]=[CH:2]/N[SiH2][OH:3]
bonds: broken C1–O3, C2–H4; formed O3–H4
barrier: 87 ± 1 kcal/mol